Calculated reactions, lowest barriers found (gas phase, no zero-point energy; relative to the pair in contact; products in contact; ±0.019 eV)

product, reaction energy, barrier (eV)

Start: O=Cc1cccs1.[OH-]
O.O=Cc1[c-]ccs1	-0.14	0.11
O.O=[C-]c1cccs1	+0.18	0.31
Start: CC(C)(C)C=O.[OH-]
CC(C)(C)[C-]=O.O	+0.36	0.43
Start: CP(C)C=O.[OH-]
CP(C)#C[O-].O	-0.14	0.19
C=P(C)=C[O-].O	-0.05	0.25